Lowest calculated barriers found (gas phase, electronic energies; products apart; closed-shell steps only; machine-learned potential)

# O=C(O)C(Br)CCOC(F)(F)F

| product | barrier (kJ/mol) | reaction energy (kJ/mol) |
|---|---|---|
| Br.O=C(O)/C=C/COC(F)(F)F | 257 ± 4 | 72 ± 4 |
| Br.O=C(O)/C=C\COC(F)(F)F | 265 ± 4 | 74 ± 4 |
| O=C(F)F.O=C(O)C(Br)CCF | 298 ± 4 | 55 ± 4 |
| OC(O)=C(Br)CCOC(F)(F)F | 312 ± 4 | 89 ± 4 |
| FC(F)(F)OCCCBr.O=C=O | 316 ± 4 | -32 ± 4 |
| O=C(O)C(CBr)COC(F)(F)F | 338 ± 4 | -2 ± 4 |

---

# N#CCCCC(Br)OC(F)(F)F

| product | barrier (kJ/mol) | reaction energy (kJ/mol) |
|---|---|---|
| Br.N#CCC/C=C\OC(F)(F)F | 220 ± 4 | 81 ± 4 |
| Br.N#CCC/C=C/OC(F)(F)F | 221 ± 4 | 85 ± 4 |
| N#CCC/C=C/Br.OC(F)(F)F | 276 ± 4 | 65 ± 4 |
| N#CCCC(CBr)OC(F)(F)F | 334 ± 4 | -7 ± 4 |
| FC(F)(F)O[C@@H](Br)CC[C@@H]1C=N1 | 372 ± 9 | 184 ± 4 |
| N=C=CCCC(Br)OC(F)(F)F | 391 ± 4 | 109 ± 4 |

---

# CCC(Br)CCO

| product | barrier (kJ/mol) | reaction energy (kJ/mol) |
|---|---|---|
| Br.C/C=C/CCO | 214 ± 2 | 85 ± 2 |
| Br.CC/C=C/CO | 218 ± 2 | 93 ± 2 |
| Br.C/C=C\CCO | 232 ± 2 | 89 ± 2 |
| Br.CC/C=C\CO | 238 ± 2 | 100 ± 2 |
| C=CC(Br)CC.O | 289 ± 2 | 52 ± 2 |
| CC(CBr)CCO | 290 ± 2 | 4 ± 2 |
| C=O.CCC(C)Br | 391 ± 2 | 76 ± 2 |
| C=CBr.C=O.CC | 444 ± 2 | 197 ± 2 |
| BrC1CCOC1.C | 458 ± 9 | 59 ± 2 |